Reactions found by calculation (gas phase, electronic energies; reactants and products apart; closed-shell steps only; from a machine-learned potential, ±0.03 eV)

O[C@H]1[NH:1][C@@:2]1(/N=C/F)[OH:3]>>OC([NH2:1])[C:2](/N=C/F)=[O:3]
broken N1–C2, O3–H4; formed N1–H4
Ea = 1.58 eV   reaction energy -1.11 eV

O[C@@]1(/N=C/F)[C@@H:2]([OH:1])[NH:3]1>>OC(/N=C/F)([CH:2]=[O:1])[NH2:3]
broken O1–H4, C2–N3; formed N3–H4
Ea = 1.69 eV   reaction energy -0.84 eV

O[C@H]1N[C@:1]1([OH:2])/[N:3]=C/F>>FC=[NH:3].OC1N[C:1]1=[O:2]
broken C1–N3, O2–H4; formed N3–H4
Ea = 2.39 eV   reaction energy 0.82 eV

O[C@H]1[NH:1][C@@:2]1(/N=C/F)[OH:3]>>OC1[N:1]=[C:2]1/N=C/F.[OH2:3]
broken N1–H4, C2–O3; formed O3–H4
Ea = 3.03 eV   reaction energy 1.06 eV

O[C@@]1(/N=C/F)[C@@H:2]([OH:1])[NH:3]1>>OC1(/N=C/F)[CH:2]=[N:3]1.[OH2:1]
broken O1–C2, N3–H4; formed O1–H4
Ea = 3.09 eV   reaction energy 1.08 eV

C[C@:1]1([NH2:2])C[C@@H](CO)[C:3]1(C)C>>C[C:1](CC(CO)[CH:3](C)C)=[NH:2]
broken C1–C3, N2–H4; formed C3–H4
Ea = 3.77 eV   reaction energy -0.31 eV

CC1(C)[C@H](CO)[CH2:3][C@:1]1(C)[NH2:2]>>CC(C)(C(CO)[CH3:3])[C:1](C)=[NH:2]
broken C1–C3, N2–H4; formed C3–H4
Ea = 3.97 eV   reaction energy -0.19 eV

CC1(C)[C@@](C)(N)C[C@H:1]1[CH2:2][OH:3]>>CC1(N)C[CH2:1]C1(C)C.[CH2:2]=[O:3]
broken C1–C2, O3–H4; formed C1–H4
Ea = 4.05 eV   reaction energy 0.94 eV

CC1(C)[C@](C)(N)[CH2:1][C@@H:2]1[CH2:3][OH:4]>>CC(N)(C(C)(C)[CH:2]=[CH2:3])[CH2:1][OH:4]
broken C1–C2, C3–O4; formed C1–O4
Ea = 4.07 eV   reaction energy 0.27 eV

C=CC1CC[CH:1]=C1[CH2:2][O:3][CH3:4]>>C=CC1CC[CH2:1]C1=[CH2:2].[O:3]=[CH2:4]
broken C2–O3, C4–H5; formed C1–H5
Ea = 2.15 eV   reaction energy 0.46 eV

COC[C:2]1=[CH:1]CCC1[CH:3]=[CH2:4]>>COC[C@@:2]12[C@H]3CC[C@@H:1]1[CH2:4][C@H:3]32
formed C1–C4, C2–C3
Ea = 2.88 eV   reaction energy 0.51 eV

COCC1=[CH:1]CC[CH:2]1[CH:3]=[CH2:4]>>COCC1=[CH:2]CC[CH2:1]1.[CH:3]#[CH:4]
broken C2–C3, C4–H5; formed C1–H5
Ea = 3.21 eV   reaction energy 1.70 eV

C[C:1](Cl)([CH3:2])[O:3]Cl.F[C@H]1O[C@@H]1[BH2:4]>>C[C:1](Cl)=[CH2:2].F[C@H]1O[C@@H]1[BH2-:4][OH+:3]Cl
broken C1–O3, C2–H5; formed O3–H5, O3–B4
Ea = 1.54 eV   reaction energy 0.52 eV

CS[C:1](=O)[O:2][CH:3]=O>>CS[CH:1]=O.O=[C:3]=[O:2]
broken C1–O2, C3–H4; formed C1–H4
Ea = 2.67 eV   reaction energy -0.47 eV

O=COC([S:2][CH3:1])=[O:3]>>O=COC(=[S:2])[O:3][CH3:1]
broken C1–S2; formed C1–O3
Ea = 3.12 eV   reaction energy 0.86 eV

O=[C:3]([S:2][CH3:1])[O:4]C=[O:5]>>C(=[O:4])[O:5][CH3:1].O=[C:3]=[S:2]
broken C1–S2, C3–O4; formed C1–O5
Ea = 3.59 eV   reaction energy -0.05 eV

CC1=[CH:1]NNC[CH:2]1[O:3][CH2:4]F>>CC1=[CH:2]CNN[CH2:1]1.F[CH:4]=[O:3]
broken C2–O3, C4–H5; formed C1–H5
Ea = 1.87 eV   reaction energy 0.10 eV

CC1=C[NH:1][NH:2]CC1OCF>>CC1=C[N-:1][NH2+:2]CC1OCF
broken N1–H3; formed N2–H3
Ea = 2.56 eV   reaction energy 1.01 eV

C[C:1]1=C[NH:2][NH:3][CH2:4]C1OCF>>C[C@@H:1](C=[NH:2])[C@H](OCF)[CH:4]=[NH:3]
broken N2–N3, C4–H5; formed C1–H5
Ea = 2.71 eV   reaction energy -0.39 eV

C[C:1]1=C[NH:2][NH:3][CH2:4]C1OCF>>C[C@H:1](C=[NH:2])[C@H](OCF)[CH:4]=[NH:3]
broken N2–N3, C4–H5; formed C1–H5
Ea = 2.80 eV   reaction energy -0.39 eV

CC1=CN[NH:1]C[CH:2]1OCF>>CC1=CN[NH2+:1]C[C-:2]1OCF
broken C2–H3; formed N1–H3
Ea = 3.29 eV   reaction energy 2.62 eV